[1,3] hydrogen shift: 13 computed examples (electronic energies, gas phase; closed-shell steps only; machine-learned potential)

(barrier, reaction energy; kcal/mol)
C/C=C/C(=O)CNC(C)=O → C/C=C/C(=O)C/N=C(\C)O: 52.2 ± 0.7, 15.4 ± 0.7
S=C1COC2(CN2)O1 → SC1=COC2(CN2)O1: 67.4 ± 0.6, 14.2 ± 0.6
CC(=O)C(O)NCO → C=C(O)C(O)NCO: 72.1 ± 0.6, 13.6 ± 0.6
C=CC(=O)CNC(C)=O → C=C=C(O)CNC(C)=O: 74.7 ± 0.6, 24.8 ± 0.6
CC(CS)/C(F)=N/S → C/C(CS)=C(\F)NS: 72.0 ± 0.6, 12.3 ± 0.6
CC(=O)/C=C/N(C)C → C=C(O)/C=C/N(C)C: 64.4 ± 0.6, 13.9 ± 0.6
N#C/C=C/C(=O)CC(F)F → N#CC=C=C(O)CC(F)F: 72.7 ± 0.7, 24.5 ± 0.7
COC(=C=CO)OC → COC(=CC=O)OC: 32.8 ± 0.3, -30.6 ± 0.3
C=CC(=O)CS → C=C/C(O)=C\S: 63.7 ± 0.4, 8.0 ± 0.4
C=CC(=O)CC(N)=O → C=C/C(O)=C/C(N)=O: 65.2 ± 0.6, -3.1 ± 0.6
C=C(O)CC#C[SiH2]C → C[SiH2]C#CCC(C)=O: 59.2 ± 0.6, -11.6 ± 0.6
C=CC(=O)CC(F)F → C=C/C(O)=C/C(F)F: 66.2 ± 0.6, 7.8 ± 0.6
CC(=O)C(O)(C#N)CF → C=C(O)C(O)(C#N)CF: 75.0 ± 0.6, 11.6 ± 0.6